[1,4] hydrogen shift, calculated barrier and reaction energy (gas phase, electronic energies; closed-shell steps only; ±0.6 kcal/mol)

(barrier, reaction energy; kcal/mol)
C=C1C(/C=N/N)=C(O)C1N | C=C1C(/C=N/N)=C([O-])C1[NH3+] | 27 | 21
CC(=C=C=NN)C=N | C/C(C=N)=C\[C]N=N | 56 | -3
C=CC(Br)C[O-] | C=[C-]C(Br)CO | 23 | 19
COCC(Br)C[O-] | CO[CH-]C(Br)CO | 26 | 26
NCONSC#CO | NCO/N=[S+]/[C-]=C/O | 49 | 7
C=C1CC(N)PN1Cl | CC1=[N+](Cl)[P-]C(N)C1 | 56 | 15
CC1SN=C(C#N)S1 | CC1=S=NC(C#N)S1 | 67 | 27
CC(C)N=C=C=NC(=S)Br | CC(C)=[N+]=C=C/N=C(\[S-])Br | 37 | -7
C=N/C(C#N)=C/C | C#[N+][C-](C#N)CC | 62 | 30
O=CC(Br)C[O-] | O=[C-]C(Br)CO | 27 | 20